Calculated barriers (gas phase, electronic energies; relative to separate molecules; closed-shell steps only)

CCC(CS)CC#N
1. CCC1CSC(=N)C1; activation energy 60.4 ± 0.6 kcal/mol
2. CCC1C[C]NSC1; activation energy 66.6 ± 0.6 kcal/mol
3. C=C(CC)CC#N.S; activation energy 75.2 ± 0.6 kcal/mol
4. CCC(C=C=N)CS; activation energy 93.4 ± 0.6 kcal/mol
5. N=C1CCC(CS)C1; activation energy 96.8 ± 0.6 kcal/mol

CCOC(Cl)CCCF
1. CCO/C=C/CCF.Cl; activation energy 39.5 ± 0.6 kcal/mol
2. CCCl.O=CCCCF; activation energy 70.0 ± 0.6 kcal/mol
3. CCOCC(Cl)CCF; activation energy 72.0 ± 0.6 kcal/mol
4. C=C.OC(Cl)CCCF; activation energy 72.9 ± 0.6 kcal/mol
5. C=CC(Cl)OCC.CF; activation energy 99.1 ± 2.1 kcal/mol

CC(O)(CCF)/N=N\N
1. C/C(CCF)=N\N=N.O; activation energy 36.4 ± 0.6 kcal/mol

C/N=C(\Cl)[SiH2][C@@H](OC)[C@@H](N)O
1. C/N=C1\O[C@H](N)[C@H](OC)[SiH2]1.Cl; activation energy 27.2 ± 0.8 kcal/mol
2. C/N=C(\Cl)[SiH2]C(C=O)OC.N; activation energy 40.4 ± 0.8 kcal/mol

CC1=C(C=N)CN1C
1. C=C(C=N)/C(C)=N/C; activation energy 30.1 ± 0.6 kcal/mol
2. C=C(C=N)/C(C)=N\C; activation energy 44.6 ± 0.6 kcal/mol
3. C=C1/C(=C\N)CN1C; activation energy 45.9 ± 0.6 kcal/mol
4. CC1=[N+](C)[CH-]/C1=C\N; activation energy 58.3 ± 0.6 kcal/mol
5. C=NC/C(C=N)=C/C; activation energy 72.5 ± 2.1 kcal/mol
6. C=C1/C(=C\[NH-])C[NH+]1C; activation energy 77.0 ± 0.6 kcal/mol
7. C=[N+]1C/C(=C\[NH-])C1C; activation energy 78.8 ± 0.6 kcal/mol

C#C/C=C\S
1. C=C=CC=S; activation energy 30.0 ± 0.3 kcal/mol

C#CC1(NC)OCN1N
1. C=C=C(NC)OCN=N; activation energy 28.0 ± 0.6 kcal/mol
2. C#C/C(=N\N)NC.C=O; activation energy 29.4 ± 0.6 kcal/mol
3. C=C=C(NC)N(N)C=O; activation energy 45.7 ± 0.7 kcal/mol

CC(Cl)=C1CC1.FC1C=CO1
1. C=C(Cl)C1([C@@H]2C[C@@H](F)O2)CC1; activation energy 27.2 ± 0.8 kcal/mol
2. C[C@@]1(Cl)C=C[C@H](F)OC12CC2; activation energy 47.3 ± 0.8 kcal/mol

C=C(CS)N(CC)OBN
1. C=C(CS)N(C)COBN; activation energy 85.9 ± 0.7 kcal/mol
2. CCN1OBNCC1CS; activation energy 93.2 ± 0.7 kcal/mol
3. C=CN(CC)OBN.C=S; activation energy 117.4 ± 0.7 kcal/mol

COC1=CCCC1(F)SC
1. COC1=C(SC)CC=C1.F; activation energy 47.1 ± 0.7 kcal/mol
2. C=S.COC1=C(F)CCC1; activation energy 48.4 ± 0.7 kcal/mol
3. COC1=CCC=C1SC.F; activation energy 49.5 ± 0.7 kcal/mol
4. COC1=C(F)CC=C1.CS; activation energy 55.1 ± 0.7 kcal/mol

C=NCCCCl.CCC([SiH3])S
1. CCC(S)[SiH2]N(C)CCCCl; activation energy 46.7 ± 0.8 kcal/mol
2. CCC([SiH3])SN(C)CCCCl; activation energy 76.7 ± 0.8 kcal/mol
3. C[C@@H](CNCCCCl)[C@H]([SiH3])S; activation energy 92.0 ± 0.8 kcal/mol

C[BH2-]N(C#[O+])CC(C)C
1. BN(CC(C)C)C(C)=O; activation energy 20.3 ± 0.7 kcal/mol
2. C[BH2-]N(C#[O+])C(C)(C)C; activation energy 57.4 ± 0.6 kcal/mol
3. C[BH2-]N=C=[O+]C(C)CC; activation energy 62.5 ± 0.7 kcal/mol
4. C[BH2-][NH+]1CC(C)CC1=O; activation energy 79.2 ± 0.7 kcal/mol
5. C=[N+]([BH2-]C)C(=O)C(C)C; activation energy 94.2 ± 0.6 kcal/mol
6. C[BH2-][N+]1=C(O)C1C(C)C; activation energy 99.2 ± 0.6 kcal/mol